Calculated reactions (gas phase, no zero-point energy; closed-shell steps only; from a machine-learned potential, ±0.5 kcal/mol)

# CN1CC2=C1B(O)CC2

| product | barrier (kcal/mol) | kind |
|---|---|---|
| C=C1CCB(O)/C1=N\C | 29 | ring opening |
| C=C1CCB(O)/C1=N/C | 39 | ring opening |
| C[N+]1=CC2CC[B-](O)=C21 | 49 | [1,2] hydrogen shift |

* * *

# CC1OCC(=O)S1

| product | barrier (kcal/mol) | kind |
|---|---|---|
| C=COCC(=O)S | 60 |  |
| CC(=S)OCC=O | 70 |  |
| C=CSC(=O)CO | 71 |  |
| CC(S)OC=C=O | 73 |  |
| CC1OC=C(O)S1 | 79 | [1,3] hydrogen shift |